Loss of carbon monoxide: 15 computed examples (electronic energies, gas phase; closed-shell steps only)

(barrier; kcal/mol)
- CC(C)CN(C=O)CB(O)O → CC(C)CNCB(O)O.[C-]#[O+]: 93.7 ± 0.8
- O=CCN(C=O)CC=O → O=CCNCC=O.[C-]#[O+]: 83.8 ± 0.7
- CC(=O)CN(C=O)CC#N → CC(=O)CNCC#N.[C-]#[O+]: 83.1 ± 0.7
- CN(C=O)CP(C)C → CNCP(C)C.[C-]#[O+]: 85.8 ± 0.6
- CC(=O)CN(C=O)COC(F)(F)F → CC(=O)CNCOC(F)(F)F.[C-]#[O+]: 81.8 ± 1.0
- O=CN(CO)CC(F)F → OCNCC(F)F.[C-]#[O+]: 84.2 ± 0.7
- NC/C=C/C(=O)C=O → NC/C=C/[C]O.[C-]#[O+]: 60.9 ± 0.6
- CC(=O)OCN(C)C=O → CNCOC(C)=O.[C-]#[O+]: 86.3 ± 0.6
- CN(C=O)CCl → CNCCl.[C-]#[O+]: 83.5 ± 0.4
- CC(=O)OCN(C=O)C[Si](C)(C)C → COCN(C=O)C[Si](C)(C)C.[C-]#[O+]: 112.2 ± 0.9
- O=CN(CS)CB(O)O → OB(O)CNCS.[C-]#[O+]: 88.1 ± 0.6
- CN(C=O)Cc1ccccc1 → CNCc1ccccc1.[C-]#[O+]: 83.8 ± 0.8
- CN(C=O)Cc1ccc(F)cc1 → CNCc1ccc(F)cc1.[C-]#[O+]: 84.1 ± 0.8
- C[Si](C)(C)CN(C=O)CCCl → C[Si](C)(C)CNCCCl.[C-]#[O+]: 84.3 ± 0.8
- CN(C=O)CN → CNCN.[C-]#[O+]: 85.0 ± 0.4